Calculated reactions, lowest barriers found (gas phase, electronic energies; products apart; ±0.6 kcal/mol)

Start: C=C1COCB1CC

| product | barrier (kcal/mol) | reaction energy (kcal/mol) |
|---|---|---|
| C=C=C.CCBC=O | 52.7 | +49.4 |
| CC[B-]1=C(C)C[O+]=C1 | 58.0 | +5.6 |
| CCB[C@@]12CO[C@H]1C2 | 58.6 | +30.5 |

* * *

Start: C=C(CC)C(=C=N)CF

| product | barrier (kcal/mol) | reaction energy (kcal/mol) |
|---|---|---|
| CCC1=C(CF)C(=N)C1 | 35.7 | -3.4 |
| CC/C(C)=C(/C#N)CF | 40.4 | -25.2 |
| CCC1=C(CF)[C]NC1 | 44.2 | +10.4 |
| CC/C(C)=C(\C#N)CF | 68.2 | -24.9 |
| CC/C(C)=C1\C(=N)C1F | 69.5 | +22.8 |